Computed activation energies (gas phase, no zero-point energy; relative to separate molecules; machine-learned potential, ±3 kJ/mol)

reactant: COC(C=[CH2:4])=[CH2:3].Cl[CH:1]=[NH:2]
product: COC1=C[CH2:4][NH:2][CH:1](Cl)[CH2:3]1
bonds: formed C1–C3, N2–C4
barrier: 107 kJ/mol

reactant: C=[CH:4]C(OC)=[CH2:3].Cl[CH:1]=[NH:2]
product: C=[C:4]=C(OC)[CH2:3][CH:1](Cl)[NH2:2]
bonds: broken C4–H5; formed C1–C3, N2–H5
barrier: 187 kJ/mol

reactant: C=C(OC)[CH:3]=[CH2:4].N=[CH:1][Cl:2]
product: C=C(OC)[CH:3]([Cl:2])[CH2:4][CH:1]=N
bonds: broken C1–Cl2; formed C1–C4, Cl2–C3
barrier: 191 kJ/mol

reactant: COC(C=[CH2:3])=[CH2:2].N=[CH:1]Cl
product: CO/C(=C\[CH3:3])[CH2:2][C:1](=N)Cl
bonds: broken C1–H4; formed C1–C2, H4–C3
barrier: 273 kJ/mol